Isomers, calculated energies in kcal/mol (gas phase, electronic energies; best shapes found)

| isomer | energy |
|---|---|
| NC1(N)C=NCC1 | 0.0 |
| C=CC(N)(N)C=N | 15.4 ± 0.5 |
| C[C@H]1N[C@]1(N)C=N | 20.4 ± 0.5 |
| NC1(N)[C@H]2CN[C@H]21 | 40.4 ± 0.5 |

| isomer | energy |
|---|---|
| CCC1=C(C)[C@H]2C[C@H]2O1 | 0.0 |
| C/C=C1\O[C@H]2C[C@H]2[C@@H]1C | 2.1 ± 0.4 |
| CCC(=O)C(C)C1C=C1 | 25.7 ± 0.4 |
| CC/C(O)=C(/C)C1C=C1 | 36.9 ± 0.4 |
| C/C=C(/O)C(C)C1C=C1 | 38.3 ± 0.4 |
| C/C=C(/CC)OC1C=C1 | 44.3 ± 0.4 |

| isomer | energy |
|---|---|
| C=CCC(F)=C=CN=O | 0.0 |
| C[C@H]1C[C@@]1(F)C#CN=O | 12.8 ± 0.6 |
| C[C@H]1[C@@H]2C(=C=NO)[C@]12F | 25.5 ± 0.6 |

| isomer | energy |
|---|---|
| COP(=O)([O-])OCc1ccncc1 | 0.0 |
| C=C1C=CN=CC1OP(=O)([O-])OC | 29.4 ± 0.9 |
| COP(=O)(O)OC=C1C=C[N-]C=C1 | 32.4 ± 0.9 |
| COP1([O-])(Oc2ccncc2)CO1 | 59.2 ± 0.9 |

| isomer | energy |
|---|---|
| C=C(CN)C(=O)CC | 0.0 |
| C=C1CC1(CC)ON | 70.3 ± 0.6 |
| CCC1=C(C[NH2+][O-])C1 | 98.1 ± 0.6 |

| isomer | energy |
|---|---|
| C/C(C=O)=C1/CCC(Br)CN1 | 0.0 |
| Cc1cocc1CC(Br)CN | 6.5 ± 0.8 |
| CC1=COC[C@]12C[C@@H](Br)CN2 | 12.7 ± 0.8 |
| C=C(C)[C@]1(C=O)C[C@@H](Br)CN1 | 16.6 ± 0.8 |
| C[C@@H]1[C]OC[C@]12C[C@@H](Br)CN2 | 56.1 ± 0.8 |